Calculated reactions, lowest barriers found (electronic energies, gas phase; reactants and products apart; closed-shell steps only)

product, barrier, reaction energy (kcal/mol)

From C=NC1CNN=C(C)C1
C=N/N=C(/C)C/C=N\C	54 ± 1	17 ± 1
CC1=CC2CNN1CN2	64 ± 1	12 ± 1
C=C1CC2CNN1CN2	67 ± 1	12 ± 1
C=NC1CNNC(=C)C1	76 ± 1	14 ± 1
C=NC(C)/C=C(/C)N=N	98 ± 2	20 ± 1

* * *

From CNC1NCS1.O=CC1C=C1O
CNC1NCS1.O=C=C/C=C\O	-7 ± 1	-33 ± 1